Addition: 6 computed examples (gas phase, electronic energies; relative to separate molecules; closed-shell steps only)

(barrier, reaction energy; eV)
C#CC1CCC1.C=NC(=O)N=N → C=NC(=O)/N=N/C=C/C1CCC1: 3.05 ± 0.04, -1.76 ± 0.04
O=CC1=CC1.c1cc[nH]c1 → O=CC1=C[C@H]1[C@H]1C=CCN1: 2.87 ± 0.03, +0.14 ± 0.03
CC#CC1=CC1.S → CC#C[C@H]1C[C@@H]1S: 1.91 ± 0.09, -1.89 ± 0.02
C=CC1=CC1.Cl → C/C=C1\CC1Cl: 1.62 ± 0.02, -1.23 ± 0.02
CC(=O)O.OB(O)C1=CC1 → C[C@H](O)O[C@H]1C=C1B(O)O: 2.21 ± 0.03, +0.45 ± 0.03
CO.CP(C)C1=CC1 → COC1(P(C)C)CC1: 1.77 ± 0.02, -1.59 ± 0.02